Calculated reaction energies (gas phase, electronic energies; relative to separate molecules; from a machine-learned potential, ±0.02 eV)

Reactions of C[Si](C)(C)C=C=O.P

| product | reaction energy (eV) | kind |
|---|---|---|
| C[Si](C)(C)CC(=O)P | -0.85 | addition |
| C[Si](C)(C)C(P)C=O | -0.77 | addition |